Calculated start, saddle point and product (gas phase, no zero-point energy; from a machine-learned potential, ±3 kJ/mol)

C#CC(O)CC#CSC → C#CC=O.C=C=CSC

Start (Å)
C -2.09 1.60 0.07
C -1.93 0.45 0.41
C -1.70 -0.94 0.82
O -1.67 -1.82 -0.28
C -0.42 -1.05 1.65
C 0.75 -0.73 0.83
C 1.65 -0.50 0.05
S 2.91 -0.17 -1.02
C 2.31 1.41 -1.67
H -2.23 2.61 -0.23
H -2.54 -1.27 1.43
H -0.88 -1.61 -0.79
H -0.33 -2.07 2.02
H -0.48 -0.38 2.51
H 3.03 1.73 -2.42
H 1.33 1.28 -2.12
H 2.27 2.15 -0.87

Saddle point (Å), 194 kJ/mol above the start
C -2.64 1.87 1.60
C -2.11 0.88 1.16
C -1.54 -0.35 0.64
O -1.14 -0.37 -0.58
C 0.04 -0.49 2.03
C 1.01 -0.45 1.08
C 1.36 -0.44 -0.14
S 2.71 -0.58 -1.19
C 1.98 0.06 -2.71
H -3.11 2.74 1.98
H -1.96 -1.26 1.05
H 0.15 -0.38 -0.59
H -0.18 -1.44 2.50
H -0.13 0.38 2.64
H 2.72 -0.10 -3.49
H 1.07 -0.48 -2.96
H 1.77 1.12 -2.62

Product (Å), 69 kJ/mol from the start
C -2.94 1.84 1.70
C -2.67 0.85 1.08
C -2.38 -0.39 0.38
O -2.18 -0.44 -0.81
C 0.54 -0.41 2.19
C 0.80 -0.51 0.91
C 1.05 -0.63 -0.37
S 2.69 -0.68 -1.02
C 2.40 0.16 -2.58
H -3.17 2.73 2.23
H -2.35 -1.29 1.00
H 0.24 -0.76 -1.08
H 0.51 -1.29 2.82
H 0.35 0.55 2.64
H 3.33 0.13 -3.13
H 1.63 -0.36 -3.16
H 2.11 1.20 -2.42

Changing bonds at start, saddle and product (Å; atoms numbered as listed): C3-C5 1.54, 2.11, 3.43; O4-H12 0.96, 1.29, 2.45; C7-H12 2.88, 1.29, 1.09